Calculated reactions, lowest barriers found (gas phase, electronic energies; products apart; closed-shell steps only; machine-learned potential, ±0.03 eV)

Reactions of CCC1(C)CCN(OC)C1

| product | barrier (eV) | reaction energy (eV) |
|---|---|---|
| CCC1(C)CC=NC1.CO | 2.55 | -0.93 |
| CCC1(C)C=NCC1.CO | 2.57 | -0.94 |